Calculated reaction energies (gas phase, electronic energies; relative to separate molecules; from a machine-learned potential, ±0.8 kcal/mol)

reactant: N#Cc1ccc(CN)[cH:1][cH:2]1.[BrH:3]
product: N#CC1=CC=C(CN)[CH:1]([Br:3])[CH2:2]1
bonds: broken Br3–H4; formed C1–Br3, C2–H4
reaction energy: 9.8 kcal/mol